Loss of hydrogen fluoride, calculated barrier and reaction energy (gas phase, no zero-point energy; products apart, ions in contact; closed-shell steps only)

barrier, reaction energy in kJ/mol
- CS[C@@](N)(F)[C@@](C)(N)Br → CSC(=N)C(C)(N)Br.F: 160 ± 3, +39 ± 3
- FC(F)C/C=[NH+]/[B-](F)(F)F → F.FB(F)/N=C/CC(F)F: 186 ± 3, +163 ± 3
- CC(C)[C@@H](C)/N=C(/N)[C@H](N)F → CC(C)C(C)/N=C(/N)C=N.F: 201 ± 3, +60 ± 3
- CCCSC(F)N=C=N → CCCS/C=N/C#N.F: 201 ± 3, +2 ± 3
- CC(F)(CN)OCO → C=C(CN)OCO.F: 214 ± 2, +97 ± 2
- CC(Cl)(C[SiH3])ONCF → C=NOC(C)(Cl)C[SiH3].F: 215 ± 3, +26 ± 3
- CC1(F)CCC(CS)=N1 → CC1=CCC(CS)=N1.F: 234 ± 3, +63 ± 3
- CSC1=C(N)CC(C)(F)C1 → CSC1=C(N)C=C(C)C1.F: 239 ± 3, +54 ± 3
- C#C[C@@](C)(F)C[C@H](C)O → C#C/C(C)=C/C(C)O.F: 259 ± 3, +47 ± 3
- FCC#CNS → C=C=C=NS.F: 262 ± 2, +31 ± 2
- C#C/C(=C\CC)C(C)F → C#C/C(C=C)=C\CC.F: 265 ± 3, +52 ± 3
- CO[C@@H](CF)[C@H](C)CBr → C=C(OC)C(C)CBr.F: 280 ± 3, +31 ± 3
- CN=C=C(F)CCN → C=NC#CCCN.F: 337 ± 3, +60 ± 2
- CN[C@@H]1C=C(S)[C@H]1F → CNC1=CC(S)=C1.F: 353 ± 3, +161 ± 2
- C=[N+](CF)COC → C=[N+]1CCOC1.F: 387 ± 9, -68 ± 2